Partners for Fc1ccc(CBr)cc1: lowest calculated barriers found (gas phase, no zero-point energy; reactants and products apart; from a machine-learned potential, ±4 kJ/mol)

performic acid: FC1=C[C@@H]2O[C@]2(CBr)C=C1.O=CO, barrier 113 kJ/mol, ΔE -89 kJ/mol
cyclopentadiene: F[C@]12C=C[C@](CBr)(C=C1)[C@@H]1CC=C[C@@H]12, barrier 138 kJ/mol, ΔE 5 kJ/mol
N,N-dimethylvinylamine: CN(C)[C@@H]1C[C@H]2C=C(F)[C@@H]1C=C2CBr, barrier 151 kJ/mol, ΔE 23 kJ/mol
isoprene: CC1=CC[C@@H]2C(CBr)=CC=C(F)[C@@H]2C1, barrier 152 kJ/mol, ΔE -50 kJ/mol
1-methoxybutadiene: CO/C=C/[C@@H]1C[C@@H]2C=C(CBr)[C@H]1C=C2F, barrier 157 kJ/mol, ΔE 19 kJ/mol
hydrogen cyanide: F[C@]12C=C[C@](CBr)(C=C1)N=C2, barrier 181 kJ/mol, ΔE 94 kJ/mol